Computed reactions, easiest found (gas phase, no zero-point energy; products apart; closed-shell steps only)

# CCC(C)(OC)N(C)N

| product | barrier (kcal/mol) | reaction energy (kcal/mol) | kind |
|---|---|---|---|
| CCC(C)(O)N(C)NC | 78.7 ± 0.6 | -7.7 ± 0.6 |  |

# C=C(OC)C(C)(N)C(C)=O

| product | barrier (kcal/mol) | reaction energy (kcal/mol) | kind |
|---|---|---|---|
| CO[C@@]1(C)N[C@]1(C)C(C)=O | 74.5 ± 0.7 | 7.0 ± 0.7 |  |
| CCC(=O)C(C)(N)C(C)=O | 75.9 ± 0.7 | -21.6 ± 0.7 | [1,3] shift of a group |
| C#COC.C/C(N)=C(/C)O | 78.3 ± 0.7 | 62.4 ± 0.7 |  |

# C[C@@H]1C[C@@H]1[C@@H](Cl)C=S

| product | barrier (kcal/mol) | reaction energy (kcal/mol) | kind |
|---|---|---|---|
| CC/C=C\C(Cl)C=S | 66.8 ± 2.1 | -4.8 ± 0.6 |  |

# CC1(SN)CN1

| product | barrier (kcal/mol) | reaction energy (kcal/mol) | kind |
|---|---|---|---|
| [CH2-]/[NH+]=C(/C)SN | 43.2 ± 0.4 | 20.6 ± 0.4 | ring opening |
| C=C(CN)SN | 64.9 ± 0.4 | -8.1 ± 0.4 |  |
| CC1=NC1.NS | 66.2 ± 0.6 | 29.8 ± 0.4 |  |